Calculated reactions (gas phase, no zero-point energy; ±3 kJ/mol)

Reactions of CC[C@@]1(C(C)=O)B[C@H]1F

| product | barrier (kJ/mol) |
|---|---|
| B/C(F)=C(\CC)C(C)=O | 117 |
| B=C(F)/C(CC)=C(/C)O | 123 |
| CCC1=C(F)[BH2-][O+]=C1C | 132 |